Loss of formic acid, calculated (gas phase, no zero-point energy; reactants and products apart; closed-shell steps only; from a machine-learned potential)

(barrier, reaction energy; kJ/mol)
C=C(C)C(=C)COCO>>C=C(C)C(=C)C.O=CO  194 ± 2  -54 ± 2
C#C[C@H]1O[C@@H]1O.CN1OC1(F)S>>C#C/C=N\C.O=C(F)S.O=CO  150 ± 9  -329 ± 4
CC(=N)COC(O)Cl>>CC(=N)CCl.O=CO  252 ± 3  -28 ± 2
C=C1COC(O)S1>>C=C1CS1.O=CO  220 ± 9  65 ± 2